Lowest calculated barriers found (gas phase, no zero-point energy; products apart; closed-shell steps only)

Reactant: C=C(N)OC(O)CF
Product: CC(N)=O.O=CCF
Reaction energy: -9.8 ± 0.6 kcal/mol
Barrier: 20.5 ± 0.6 kcal/mol

Reactant: C=C(N)OC(O)CF
Product: CC(N)=O.O/C=C/F
Reaction energy: 0.5 ± 0.6 kcal/mol
Barrier: 45.5 ± 0.6 kcal/mol

Reactant: C=C(N)OC(O)CF
Product: C=C(N)O.O=CCF
Reaction energy: 13.9 ± 0.6 kcal/mol
Barrier: 47.9 ± 0.6 kcal/mol

Reactant: C=C(N)OC(O)CF
Product: CC(=N)OC(O)CF
Reaction energy: -15.8 ± 0.6 kcal/mol
Barrier: 62.0 ± 0.6 kcal/mol

Reactant: C=C(N)OC(O)CF
Product: C=C(N)OC(=C)O.F
Reaction energy: 11.4 ± 0.6 kcal/mol
Barrier: 75.6 ± 0.6 kcal/mol

Reactant: C/C=N\N=C(/CCl)C1CC1
Product: C=CC/C(CCl)=N/N=C\C
Reaction energy: -4.6 ± 0.7 kcal/mol
Barrier: 61.0 ± 2.1 kcal/mol

Reactant: C/C=N\N=C(/CCl)C1CC1
Product: C/C=N\NC(CCl)=C1CC1
Reaction energy: 17.1 ± 0.7 kcal/mol
Barrier: 74.6 ± 0.7 kcal/mol

Reactant: C[C@@]12C(=N)C[C@@H]1[C@@H](N)[C@@H]2Cl
Product: C=C(N)[C@]1(C)C=C(N)[C@@H]1Cl
Reaction energy: -4.4 ± 0.7 kcal/mol
Barrier: 66.9 ± 0.7 kcal/mol

Reactant: C[C@@]12C(=N)C[C@@H]1[C@@H](N)[C@@H]2Cl
Product: C[C@@H]1[C@@H](N)[C@H](Cl)[C@]1(C)C#N
Reaction energy: -23.9 ± 0.7 kcal/mol
Barrier: 82.5 ± 0.8 kcal/mol

Reactant: C[C@@]12C(=N)C[C@@H]1[C@@H](N)[C@@H]2Cl
Product: C[C@]1([C@@H](Cl)C=N)CCC1=N
Reaction energy: -5.6 ± 0.7 kcal/mol
Barrier: 90.2 ± 0.7 kcal/mol

Reactant: C=CC(=C)CB(C)N=C
Product: C=CC(=C)CCN=BC
Reaction energy: -1.1 ± 0.6 kcal/mol
Barrier: 20.5 ± 0.6 kcal/mol

Reactant: C=CC(=C)CB(C)N=C
Product: C=C[C@@H]1C[C@@H]1B(C)N=C
Reaction energy: 9.5 ± 0.6 kcal/mol
Barrier: 76.3 ± 2.1 kcal/mol

Reactant: C=NC1(C(C)=O)C(C)=CN1C
Product: C=N/C(C(C)=O)=C(C)/C=N/C
Reaction energy: -19.2 ± 0.8 kcal/mol
Barrier: 20.1 ± 0.8 kcal/mol

Reactant: C=NC1(C(C)=O)C(C)=CN1C
Product: C=N/C(C(C)=O)=C(C)\C=N/C
Reaction energy: -13.5 ± 0.8 kcal/mol
Barrier: 38.8 ± 2.1 kcal/mol

Reactant: C=NC1(C(C)=O)C(C)=CN1C
Product: C=C=CN(C)/C(=N/C)C(C)=O
Reaction energy: 1.8 ± 0.8 kcal/mol
Barrier: 50.0 ± 0.8 kcal/mol

Reactant: C=NC1(C(C)=O)C(C)=CN1C
Product: C=C=O.C=NC1=C(C)CN1C
Reaction energy: 24.1 ± 0.8 kcal/mol
Barrier: 70.4 ± 0.8 kcal/mol

Reactant: C=C(C)C/C(C)=N/N
Product: C=C1CC(C)(NN)C1
Reaction energy: 19.4 ± 0.6 kcal/mol
Barrier: 57.9 ± 0.6 kcal/mol

Reactant: C=C(C)C/C(C)=N/N
Product: CC1(C)CC1(C)N=N
Reaction energy: 11.9 ± 0.6 kcal/mol
Barrier: 61.2 ± 0.6 kcal/mol

Reactant: C=C(C)C/C(C)=N/N
Product: C=C1CC(C)(C)N1N
Reaction energy: 11.2 ± 0.6 kcal/mol
Barrier: 61.5 ± 0.6 kcal/mol

Reactant: C=C(C)C/C(C)=N/N
Product: C#CC.C=C(C)NN
Reaction energy: 48.0 ± 0.6 kcal/mol
Barrier: 74.0 ± 0.6 kcal/mol